Calculated reaction energies (gas phase, electronic energies; products apart; closed-shell steps only)

reactant: C[C@@H]1O[C@H](C)[C@@H](O)O1
product: C[C@H](C=O)O[C@@H](C)O
reaction energy: +8 ± 1 kcal/mol

reactant: C[C@@H]1O[C@H](C)[C@@H](O)O1
product: CCOC(C)C(=O)O
reaction energy: -7 ± 1 kcal/mol

reactant: CN1CN=C=C1C=O
product: C=[N+](C)/C(C#N)=C\[O-]
reaction energy: -47 ± 2 kcal/mol

reactant: CN1CN=C=C1C=O
product: Cn1c[nH+][c-]c1C=O
reaction energy: -34 ± 2 kcal/mol

reactant: CN1CN=C=C1C=O
product: CN1[C]/C(=C/O)N=C1
reaction energy: -38 ± 2 kcal/mol

reactant: CCO/N=C/C(=O)N[SiH3]
product: CCO/N=C/C(O)=N\[SiH3]
reaction energy: +15 ± 1 kcal/mol

reactant: CCO/N=C/C(=O)N[SiH3]
product: C=C.O=NCC(=O)N[SiH3]
reaction energy: +37 ± 1 kcal/mol

reactant: CCO/N=C/C(=O)N[SiH3]
product: CCON=C=C(O)N[SiH3]
reaction energy: +47 ± 1 kcal/mol

reactant: CCO/N=C/C(=O)N[SiH3]
product: C=C.O=C(/C=N/O)N[SiH3]
reaction energy: +20 ± 1 kcal/mol

reactant: CCO/N=C/C(=O)N[SiH3]
product: CCON1CC(=O)N[SiH2]1
reaction energy: -17 ± 1 kcal/mol

reactant: C1C[Br+]1
product: C[CH+]Br
reaction energy: +4 ± 1 kcal/mol

reactant: CP1CCOC1
product: C=CP(C)CO
reaction energy: +12 ± 1 kcal/mol

reactant: CP1CCOC1
product: CC1OCCP1
reaction energy: +2 ± 1 kcal/mol

reactant: CC(=O)O/C(=C\O)NN
product: C[C@@]1(O)O[C@@]1(C=O)NN
reaction energy: +18 ± 1 kcal/mol

reactant: CC(=O)O/C(=C\O)NN
product: CC(=O)O.NN=C=CO
reaction energy: +22 ± 1 kcal/mol

reactant: CC(=O)O/C(=C\O)NN
product: CC1(O)NN/C(=C/O)O1
reaction energy: +2 ± 1 kcal/mol

reactant: CC(=O)O/C(=C\O)NN
product: C=C=O.NNC(=O)CO
reaction energy: +9 ± 1 kcal/mol

reactant: CC(=O)O/C(=C\O)NN
product: C[C@@]1(O)O/C(=N/N)[C@H]1O
reaction energy: +8 ± 1 kcal/mol

reactant: CN1C(=C=N)SCCC1Cl
product: CN1C=CCSC1=C=N.Cl
reaction energy: +21 ± 1 kcal/mol

reactant: CN1C(=C=N)SCCC1Cl
product: C=CC(Cl)N(C)C(=S)C=N
reaction energy: -1 ± 1 kcal/mol

reactant: CN1C(=C=N)SCCC1Cl
product: CN1[C@@H](Cl)CCS[C@]12C=N2
reaction energy: +15 ± 1 kcal/mol

reactant: CN1C(=C=N)SCCC1Cl
product: NC1=C2SCCC(Cl)N2C1
reaction energy: -2 ± 1 kcal/mol

reactant: CC=C=C(C(C)=O)C(C)Br
product: Br.C=CC(=C=CC)C(C)=O
reaction energy: +23 ± 1 kcal/mol

reactant: CC=C=C(C(C)=O)C(C)Br
product: C=CC1=C([C@@H](C)Br)[C@]1(C)O
reaction energy: +29 ± 1 kcal/mol

reactant: CC=C=C(C(C)=O)C(C)Br
product: C=CC1=C([C@@H](C)Br)[C@@]1(C)O
reaction energy: +29 ± 1 kcal/mol

reactant: CC=C=C(C(C)=O)C(C)Br
product: C=CBr.CCC#CC(C)=O
reaction energy: +34 ± 1 kcal/mol

reactant: CC=C=C(C(C)=O)C(C)Br
product: C=C(O)C(=C=CC)C(C)Br
reaction energy: +13 ± 1 kcal/mol

reactant: CC=C=C(C(C)=O)C(C)Br
product: C=C=O.CCC#CC(C)Br
reaction energy: +34 ± 1 kcal/mol

reactant: CC=C=C(C(C)=O)C(C)Br
product: C=CC#CC(C)Br.CC=O
reaction energy: +35 ± 1 kcal/mol